Isomers, calculated energies in kJ/mol (gas phase, no zero-point energy; best shapes found; machine-learned potential)

| isomer | energy |
|---|---|
| C=C(CC)C1CCC=C1S | 0 |
| C1CC([C@H]2CC[C@H]3S[C@H]32)C1 | 8 ± 3 |
| S=C1CCCC1C1CCC1 | 13 ± 3 |
| C1CC([C@H]2CC[C@@H]3S[C@@H]32)C1 | 13 ± 3 |
| SC1=CCCC1C1CCC1 | 24 ± 3 |

| isomer | energy |
|---|---|
| O=C1OOC1O | 0 |
| O=C(O)C1OO1 | 11 ± 1 |
| O=C(O)/C=[O+]\[O-] | 92 ± 1 |
| O=C1OC1OO | 92 ± 1 |
| O[C@]12OO[C@H]1O2 | 179 ± 1 |

| isomer | energy |
|---|---|
| C[C@H](N)[C@H](C=O)[C@H](F)C#N | 0 |
| C[C@H](N)[C@@H](C=O)[C@H](F)C#N | 2 ± 3 |
| C/C(N)=C(\CO)C(F)C#N | 18 ± 3 |
| CC(N)/C(CO)=C(\F)C#N | 26 ± 3 |
| C[C@H](N)[C@]1([C@H](F)C#N)CO1 | 84 ± 3 |
| CC(N)C(=O)CN=C=CF | 138 ± 3 |
| C[C@@]1(N)C(=N)[C@@H](F)[C@]12CO2 | 160 ± 3 |

| isomer | energy |
|---|---|
| N=C(N)C=S | 0 |
| N=C/N=C/S | 35 ± 2 |
| NC1=NC1S | 110 ± 2 |
| N=C1NC1S | 139 ± 2 |
| N=[C-]/[NH+]=C/S | 272 ± 2 |